Calculated relative energies of isomers, kcal/mol (gas phase, no zero-point energy; best shapes found; ±0.5 kcal/mol)

NC1C=C(F)CC1 < CC/C(F)=C\C=N < F[C@@H]1CC[C@H]2N[C@@H]12 < C=C(F)CCC=N < N[C@@H]1C[C@@H]2[C@H](F)[C@@H]21 < N[C@@]12CC[C@]1(F)C2
0.0, 6.8, 7.9, 10.1, 28.9, 29.4